[R]C(=C)C=CCC#C (ring closure (ring of 4)): computed barriers for 5 substituents R (gas phase, electronic energies; lowest routes found; from a machine-learned potential, ±0.4 kcal/mol)

R = chloromethyl: C#CC/C=C/C(=C)CCl → C#CCC1C=C(CCl)C1

| R | barrier relative to R = H (kcal/mol) | reaction energy (kcal/mol) |
|---|---|---|
| tert-butyl | -4.7 | 3.8 |
| formyl | -1.6 | 9.7 |
| difluoromethyl | -0.9 | 9.0 |
| chloromethyl | -0.5 | 8.9 |
| H | 0.0 | 11.2 |
(R = H: 46.5 kcal/mol)